Calculated reactions and barriers (gas phase, electronic energies; from a machine-learned potential, ±0.6 kcal/mol)

CC1=CC[CH2:1]/C1=N\C=[O:2]>>CC1=CC[CH:1]=C1/N=C\[OH:2]
broken C1-H3; formed O2-H3
ΔE 8.2 kcal/mol, barrier 29.5 kcal/mol

CC1=CC[CH2:1]/[C:2]1=N\C=[O:3]>>CC1=CC[C@@H:1]2[C@@H:2]1N=C[O:3]2
broken C1-H4; formed C1-O3, C2-H4
ΔE 26.4 kcal/mol, barrier 79.8 kcal/mol

CC1=C[CH2:1][CH2:2]/[C:3]1=N\C=O>>CC(=C/[CH:1]=[CH2:2])/[CH:3]=N/C=O
broken C1-H4, C2-C3; formed C3-H4
ΔE 22.3 kcal/mol, barrier 100.1 kcal/mol